Addition, calculated barrier and reaction energy (electronic energies, gas phase; relative to the pair in contact; closed-shell steps only; from a machine-learned potential)

(barrier, reaction energy; kJ/mol)
C=[NH2+].CCN=C=O | C/C=N\C(=O)[NH2+]C | 120 ± 2 | -8 ± 2
CC#[O+].N#CCN=C=O | CC(=O)N(C#[O+])CC#N | 53 ± 3 | 44 ± 3
O=C=NCc1ccc(C(F)(F)F)cc1.[C-]#N | [C-]#[N+]/C([O-])=N\Cc1ccc(C(F)(F)F)cc1 | 31 ± 5 | 19 ± 5
CCN=C=O.[BH4-] | [BH3-]N(C=O)CC | 85 ± 2 | -156 ± 2
C=[O+]C.CN=C=O | C/N=C/O/C=[O+]/C | 242 ± 2 | -11 ± 2
C=[NH2+].O=C=NCC(F)(F)F | C[NH2+]C(=O)/N=C/C(F)(F)F | 201 ± 3 | 66 ± 3
C=[O+]C.O=C=NCC(F)(F)F | C=[O+]CO/C=N/CC(F)(F)F | 176 ± 3 | 78 ± 3
C=C[O-].O=C=NCC(F)F | C=CO/C([O-])=N\CC(F)F | 3 ± 3 | -57 ± 3
CN=C=O.[C-]#N | C/N=C(/[O-])C#N | 11 ± 2 | -36 ± 2
C=C[O-].CSCN=C=O | C=CO/C([O-])=N\CSC | 3 ± 3 | -35 ± 3
C=[NH2+].O=C=NCCCl | C=[NH+]C(=O)NCCCl | 96 ± 2 | -18 ± 2
C#CCN=C=O.[NH4+] | C=C([NH3+])CN=C=O | 197 ± 2 | -86 ± 2
C[S-].C[Si](C)(C)CN=C=O | CS/C([O-])=N\C[Si](C)(C)C | 13 ± 3 | -28 ± 3
COCN=C=O.[C-]#N | COC/N=C(/[O-])C#N | 5 ± 2 | -47 ± 2
C#CCCN=C=O.[BH4-] | [BH3-]N(C=O)CCC#C | 75 ± 2 | -141 ± 2